Computed reactions and their energies (electronic energies, gas phase; products apart, ions in contact; closed-shell steps only; ±0.6 kcal/mol)

ClCC[C@@H](Br)[C@H]1CO1
1. Br.ClC/C=C/C1CO1; ΔE 21 kcal/mol  (loss of hydrogen bromide)
2. C=C[C@@H](Br)[C@H]1CO1.Cl; ΔE 21 kcal/mol  (loss of hydrogen chloride)
3. CC(=O)C(Br)CCCl; ΔE -28 kcal/mol
4. Br.ClCC/C=C1/CO1; ΔE 28 kcal/mol  (loss of hydrogen bromide)
5. Br.ClCC/C=C1\CO1; ΔE 29 kcal/mol  (loss of hydrogen bromide)
6. Br[C@@H]1CC[O+]2C[C@H]12.[Cl-]; ΔE 43 kcal/mol  (loss of chloride)